Computed reactions, easiest found (gas phase, electronic energies; products apart; from a machine-learned potential, ±0.02 eV)

reaction, barrier, reaction energy (eV)
CC(CCl)N=C=C=N -> C=CCCl.N#CC=N | 1.31 | -0.73
CC(CCl)N=C=C=N -> C/C=C\Cl.N#CC=N | 1.40 | -0.83
CC(CCl)N=C=C=N -> C/C(CCl)=N\[C]C=N | 1.68 | 0.00